Calculated start, saddle point and product (gas phase, electronic energies; ±0.5 kcal/mol)

CC(C)=CC(C)(C)O → C=C(C)C=C(C)C.O (loss of water)

22
reactant, positions in Å
C 2.14 -0.05 0.01
C 1.00 0.75 0.58
C 1.41 1.83 1.53
C -0.30 0.54 0.32
C -0.91 -0.51 -0.60
C -0.81 -1.90 0.01
C -2.37 -0.15 -0.87
O -0.22 -0.59 -1.85
H 1.81 -0.79 -0.71
H 2.85 0.62 -0.48
H 2.68 -0.54 0.82
H 1.97 1.41 2.36
H 0.56 2.37 1.92
H 2.07 2.55 1.03
H -1.02 1.18 0.82
H -1.25 -2.63 -0.67
H -1.35 -1.93 0.96
H 0.23 -2.17 0.19
H -2.94 -0.15 0.06
H -2.80 -0.88 -1.55
H -2.44 0.84 -1.32
H -0.12 0.31 -2.19

22
transition state, 64.2 kcal/mol above the reactant
C 1.95 -0.10 -0.03
C 1.04 0.75 0.63
C 1.56 2.07 1.13
C -0.33 0.56 0.62
C -0.91 -0.52 -0.12
C -0.65 -1.95 0.24
C -2.32 -0.30 -0.61
O -0.00 -0.50 -1.73
H 1.00 -0.25 -1.21
H 2.98 0.23 -0.08
H 1.86 -1.18 0.08
H 2.13 1.92 2.05
H 0.76 2.78 1.34
H 2.24 2.52 0.40
H -0.97 1.40 0.84
H -0.74 -2.60 -0.63
H -1.42 -2.24 0.97
H 0.31 -2.10 0.72
H -2.99 -0.39 0.24
H -2.59 -1.04 -1.35
H -2.44 0.70 -1.03
H -0.29 0.35 -2.09

22
product, 7.9 kcal/mol relative to the reactant
C 2.09 0.08 -0.31
C 1.24 0.86 0.36
C 1.72 1.99 1.23
C -0.23 0.71 0.28
C -0.95 -0.42 0.36
C -0.37 -1.79 0.55
C -2.45 -0.38 0.27
O -0.51 -0.84 -2.74
H -0.45 -0.25 -1.98
H 3.16 0.23 -0.23
H 1.75 -0.71 -0.97
H 1.39 1.84 2.26
H 1.29 2.94 0.90
H 2.80 2.07 1.21
H -0.78 1.64 0.21
H -0.38 -2.34 -0.40
H -0.98 -2.36 1.25
H 0.66 -1.76 0.91
H -2.89 -0.78 1.18
H -2.79 -1.00 -0.56
H -2.81 0.64 0.12
H -0.34 -0.29 -3.50

Changing bonds at start, saddle and product (Å; atoms numbered as listed): C1–H9 1.08, 1.53, 3.06; C5–O8 1.43, 1.85, 3.16; O8–H9 2.34, 1.15, 0.96


C=C[C@](N)(S)[Si@@](C)(O)S → C=C[C@]([NH3+])([S-])[Si@@](C)(O)S ([1,3] hydrogen shift)

20
reactant, positions in Å
C -1.94 -1.17 -0.83
C -1.83 -0.25 0.12
C -0.64 0.64 0.38
N -0.57 0.88 1.82
S -1.08 2.23 -0.47
Si 1.00 0.04 -0.37
C 1.49 -1.64 0.24
O 0.90 -0.01 -2.01
S 2.54 1.37 0.31
H -2.86 -1.74 -0.93
H -1.16 -1.38 -1.54
H -2.65 -0.06 0.80
H -0.57 -0.01 2.31
H 0.30 1.35 2.05
H -0.13 2.96 0.12
H 0.73 -2.38 -0.02
H 2.44 -1.93 -0.21
H 1.61 -1.64 1.32
H 0.43 0.73 -2.40
H 2.17 2.37 -0.49

20
transition state, 24.4 kcal/mol above the reactant
C -1.92 -1.30 -0.61
C -1.77 -0.21 0.15
C -0.56 0.67 0.20
N -0.42 1.22 1.61
S -0.91 2.30 -0.61
Si 1.06 0.00 -0.51
C 1.58 -1.68 0.06
O 0.91 -0.05 -2.14
S 2.57 1.34 0.20
H -2.86 -1.83 -0.63
H -1.13 -1.66 -1.26
H -2.62 0.15 0.73
H -0.92 0.68 2.31
H 0.56 1.32 1.86
H -0.83 2.32 1.04
H 0.88 -2.44 -0.27
H 2.56 -1.92 -0.34
H 1.64 -1.72 1.15
H 0.51 0.73 -2.53
H 1.86 2.42 -0.21

20
product, 10.4 kcal/mol relative to the reactant
C -1.97 -1.25 -0.52
C -1.82 -0.08 0.10
C -0.57 0.74 0.12
N -0.36 1.18 1.57
S -0.77 2.28 -0.80
Si 1.05 0.00 -0.56
C 1.56 -1.68 0.04
O 0.90 -0.07 -2.18
S 2.56 1.33 0.19
H -2.94 -1.73 -0.55
H -1.17 -1.73 -1.05
H -2.68 0.40 0.56
H -0.42 0.42 2.25
H 0.56 1.63 1.62
H -1.07 1.90 1.76
H 0.86 -2.45 -0.28
H 2.54 -1.92 -0.36
H 1.62 -1.71 1.13
H 0.41 0.69 -2.51
H 1.90 2.39 -0.32

Bond lengths, start to saddle to product (Å; atoms in order): S5–H15 1.34, 1.65, 2.60; N4–H15 2.72, 1.31, 1.02